Clc1ccc(C2=CC2)cc1 with 10 partners: lowest calculated barriers found (electronic energies, gas phase; relative to separate molecules)

ozone: Clc1ccc([C@@]23C[C@@H]2OOO3)cc1, barrier -0.3 ± 1.0 kcal/mol, ΔE -71.9 ± 1.0 kcal/mol
formonitrile oxide: Clc1ccc([C@@]23C[C@@H]2C=NO3)cc1, barrier 8.8 ± 0.9 kcal/mol, ΔE -67.5 ± 0.9 kcal/mol
isoprene: CC1=CC[C@@]2(c3ccc(Cl)cc3)C[C@H]2C1, barrier 15.0 ± 1.1 kcal/mol, ΔE -66.2 ± 1.1 kcal/mol
hydrogen bromide: C=C(CBr)c1ccc(Cl)cc1, barrier 17.2 ± 2.2 kcal/mol, ΔE -48.8 ± 0.8 kcal/mol
aniline: NC1=C[C@@H]2C=C[C@H]1[C@]1(c3ccc(Cl)cc3)C[C@H]21, barrier 23.1 ± 1.2 kcal/mol, ΔE -17.8 ± 1.2 kcal/mol
acetic acid: CC(=O)OC1(c2ccc(Cl)cc2)CC1, barrier 25.1 ± 1.0 kcal/mol, ΔE -34.7 ± 1.0 kcal/mol
nitrone: CN1C[C@@H]2C=C(C3=CC3)C=C[C@]2(Cl)O1, barrier 27.1 ± 1.0 kcal/mol, ΔE -2.1 ± 1.0 kcal/mol
formic acid: O=CO[C@@H]1C[C@H]1c1ccc(Cl)cc1, barrier 28.2 ± 0.9 kcal/mol, ΔE -34.8 ± 0.9 kcal/mol
hydrogen sulfide: SC1C=C(Cl)C=CC1=C1CC1, barrier 31.3 ± 2.2 kcal/mol, ΔE -3.3 ± 0.8 kcal/mol
furan: ClC1=C[C@@H]2C(=C3C[C@@H]3[C@@H]3C=CO[C@@H]32)C=C1, barrier 36.0 ± 2.3 kcal/mol, ΔE -3.9 ± 1.1 kcal/mol